Computed reactions, easiest found (gas phase, electronic energies)

PC1C=N1

| product | barrier (kJ/mol) | reaction energy (kJ/mol) |
|---|---|---|
| N=CC=P | 152 ± 8 | -122 ± 1 |
| N#CCP | 160 ± 8 | -193 ± 1 |
| [C-]#[N+]CP | 173 ± 1 | -90 ± 1 |
| [CH]/N=C\P | 228 ± 8 | 30 ± 1 |
| C1C2PN12 | 240 ± 8 | -31 ± 1 |